Isomers, calculated energies in kcal/mol (electronic energies, gas phase; best shapes found; ±0.5 kcal/mol)

| isomer | energy |
|---|---|
| Sc1[nH]cnc1Br | 0.0 |
| S=C1NCN=C1Br | 4.7 |
| SC1=NCN=C1Br | 10.9 |
| [S-]c1[nH]c[nH+]c1Br | 12.8 |
| [S-]C1=NC[NH+]=C1Br | 34.0 |
| [S-]C1=C(Br)N=C[NH2+]1 | 43.8 |

| isomer | energy |
|---|---|
| CC[C@@]1(N)CN=N[C@]1(C)F | 0.0 |
| C=NNC(C)(F)C(=N)CC | 10.8 |
| CCC(=N)C/N=N\C(C)F | 23.8 |
| CCC(=N)C(C)(F)/N=N\C | 25.6 |

| isomer | energy |
|---|---|
| C/N=N/C(C)(O)C=O | 0.0 |
| C=NNC(C)(O)C=O | 1.4 |
| C/N=N/[C@@]1(C)O[C@H]1O | 15.4 |

| isomer | energy |
|---|---|
| CC1=NC=CC1SC(=O)Cl | 0.0 |
| CC1=CC(SC(=O)Cl)C=N1 | 0.3 |
| Cc1cccn1OC(=S)Cl | 44.4 |

| isomer | energy |
|---|---|
| C#CC(F)C(=C)C#N | 0.0 |
| C#C[C@@H]1C[C@@]1(F)C#N | 8.6 |
| C=C1[C@@H]2[C@H]1[C@@]2(F)C#N | 15.7 |

| isomer | energy |
|---|---|
| Nc1cccs1 | 0.0 |
| N=C1C=CCS1 | 5.2 |
| N=C1CC=CS1 | 9.0 |
| C=C=CC(N)=S | 27.9 |
| N=C=C/C=C\S | 37.2 |
| N=C=CCC=S | 41.3 |
| NC=C=CC=S | 45.1 |
| [NH2+]=C=C/C=C/[S-] | 61.8 |